Calculated reactions, lowest barriers found (gas phase, electronic energies; relative to separate molecules; products apart, ions in contact; closed-shell steps only; from a machine-learned potential)

CCC(C)CN(C)C
  C/C=C/N(C)C.CC   reaction energy 18 ± 1 kcal/mol, activation energy 92 ± 2 kcal/mol
  C.C/C=C/CN(C)C   reaction energy 19 ± 1 kcal/mol, activation energy 94 ± 2 kcal/mol

* * *

CC#CC=C=N.CC(C)=NC=S
  CC1=C(C=C=N)C(C)(C)N=CS1   reaction energy -51 ± 1 kcal/mol, activation energy 25 ± 1 kcal/mol
  CC1=C=CC(=N)C(C)(C)N1C=S   reaction energy -21 ± 1 kcal/mol, activation energy 29 ± 1 kcal/mol

* * *

CC[CH+]C(C)C
  C.C/C=C/[CH+]C   reaction energy 0 ± 1 kcal/mol, activation energy 35 ± 1 kcal/mol

* * *

CC(Cl)(Cl)OC1=CC1
  C=C(Cl)OC1=CC1.Cl   reaction energy 20 ± 1 kcal/mol, activation energy 49 ± 1 kcal/mol
  C#CCCl.CC(=O)Cl   reaction energy -22 ± 1 kcal/mol, activation energy 51 ± 1 kcal/mol
  C=C(Cl)Cl.O=C1CC1   reaction energy -1 ± 1 kcal/mol, activation energy 52 ± 1 kcal/mol
  CC(=O)Cl.ClC1=CC1   reaction energy -3 ± 1 kcal/mol, activation energy 58 ± 1 kcal/mol
  C=C(Cl)Cl.OC1=CC1   reaction energy 21 ± 1 kcal/mol, activation energy 71 ± 1 kcal/mol

* * *

COC(N)=C=NC(F)CF
  COC(=N)/C=N/C(F)CF   reaction energy -32 ± 1 kcal/mol, activation energy 37 ± 1 kcal/mol
  COC(=N)/C=N\C(F)CF   reaction energy -26 ± 1 kcal/mol, activation energy 47 ± 1 kcal/mol
  C=O.NC#CNC(F)CF   reaction energy 22 ± 1 kcal/mol, activation energy 53 ± 1 kcal/mol
  CO.N=C=C=NC(F)CF   reaction energy 30 ± 1 kcal/mol, activation energy 65 ± 1 kcal/mol
  C=C(F)N=C=C(N)OC.F   reaction energy 9 ± 1 kcal/mol, activation energy 70 ± 1 kcal/mol
  COC(N)=C=N/C=C/F.F   reaction energy 15 ± 1 kcal/mol, activation energy 72 ± 1 kcal/mol

* * *

CO[C@H]1[C@H](O)CO[C@@]1(N)F
  CO[C@@H]1C(=N)OC[C@H]1O.F   reaction energy 10 ± 1 kcal/mol, activation energy 40 ± 1 kcal/mol
  CO[C@H](C(=N)F)[C@H](O)CO   reaction energy 10 ± 1 kcal/mol, activation energy 58 ± 1 kcal/mol
  CO[C-]1[C@H](O)CO[C@@]1([NH3+])F   reaction energy 66 ± 1 kcal/mol, activation energy 72 ± 1 kcal/mol
  CO[C@H](C(=O)F)[C@H](O)CN   reaction energy -3 ± 1 kcal/mol, activation energy 78 ± 1 kcal/mol
  CO.NC1(F)C=C(O)CO1   reaction energy 12 ± 1 kcal/mol, activation energy 79 ± 1 kcal/mol
  CO[C@H]1C=CO[C@@]1(N)F.O   reaction energy 12 ± 1 kcal/mol, activation energy 81 ± 1 kcal/mol
  CO/C=C(/C)O.NC(=O)F   reaction energy -2 ± 1 kcal/mol, activation energy 87 ± 1 kcal/mol